Isomers, calculated energies in eV (gas phase, no zero-point energy; best shapes found)

| isomer | energy |
|---|---|
| CO[SiH2]C(C)CCS | 0.00 |
| CSCCC(C)(O)[SiH3] | 1.30 ± 0.02 |
| COC(C)([SiH3])CCS | 1.76 ± 0.02 |

| isomer | energy |
|---|---|
| CCC#CP(C)F | 0.00 |
| CCC(C)=C=PF | 0.02 ± 0.02 |
| CP(F)C=C1CC1 | 0.40 ± 0.02 |
| CCC(F)=C=PC | 1.17 ± 0.02 |

| isomer | energy |
|---|---|
| COC(P)/C=N/O | 0.00 |
| CO/C(P)=C/NO | 0.38 ± 0.02 |
| CO[C@@H]1P[C@@H]1NO | 0.44 ± 0.02 |

| isomer | energy |
|---|---|
| O=C(F)[C@@H]1CCC[C@H]1O | 0.00 |
| O=CCCCCC(=O)F | 0.26 ± 0.03 |
| CCCC(C=O)C(=O)F | 0.40 ± 0.03 |
| O/C(F)=C1\CCCC1O | 0.99 ± 0.03 |
| O=CCCC/C=C(/O)F | 1.36 ± 0.03 |
| C=CCC(O)/C=C(\O)F | 1.55 ± 0.03 |
| O[C@@]1(F)O[C@@H]2CCC[C@H]21 | 1.99 ± 0.03 |

| isomer | energy |
|---|---|
| CS(=O)(=O)CC(=O)C=S(C)(=O)[O-] | 0.00 |
| CS(=O)(=O)/C=C(/O)C=S(C)(=O)[O-] | 0.44 ± 0.04 |
| CS(=O)(=O)/C=C(\O)C=S(C)(=O)[O-] | 0.51 ± 0.04 |
| CS(=O)(=O)CC(O)=C=S(C)(=O)[O-] | 1.43 ± 0.04 |
| C=S(=O)([O-])/C=C(/O)CS(C)(=O)=O | 1.53 ± 0.04 |

| isomer | energy |
|---|---|
| O=C=C/C=N/O | 0.00 |
| O=C=C/C=[NH+]/[O-] | 0.59 ± 0.02 |
| O=C1C=CN1O | 0.68 ± 0.02 |
| O=CC=C=NO | 0.70 ± 0.02 |
| O=C=C=CNO | 0.76 ± 0.02 |
| O=C=CCN=O | 0.84 ± 0.02 |